Computed reactions, easiest found (gas phase, no zero-point energy; reactants and products apart; closed-shell steps only)

From CC(N)CC#N.O=C(F)C(O)F

| product | reaction energy (kcal/mol) | barrier (kcal/mol) |
|---|---|---|
| C[C@H](CC#N)N[C@](O)(F)[C@@H](O)F | -11 ± 1 | 25 ± 1 |
| C[C@H](N)C=C=N[C@@](O)(F)[C@H](O)F | 16 ± 1 | 43 ± 1 |
| CC(N)CC(=N)O/C(F)=C(/O)F | 24 ± 1 | 52 ± 1 |
| C[C@H](N)CC(=N)O[C@H](F)C(=O)F | -6 ± 1 | 52 ± 1 |

---

From CCC(F)C1CCC1

| product | reaction energy (kcal/mol) | barrier (kcal/mol) |
|---|---|---|
| C/C=C/C1CCC1.F | 15 ± 1 | 60 ± 1 |
| C/C=C\C1CCC1.F | 16 ± 1 | 60 ± 1 |
| CCC=C1CCC1.F | 16 ± 1 | 61 ± 1 |
| C=C.C=CC(F)CC | 24 ± 1 | 71 ± 2 |

---

From COC(N)(CO)N(C)C

| product | reaction energy (kcal/mol) | barrier (kcal/mol) |
|---|---|---|
| CN(C)C.NC(=O)CO | -11 ± 1 | 65 ± 1 |
| CN.CN(C)C(=O)CO | -10 ± 1 | 67 ± 1 |
| C/N=C(\CO)OC.CN | 11 ± 1 | 91 ± 1 |

---

From N[C@H]1OCCO[C@@H]1O

| product | reaction energy (kcal/mol) | barrier (kcal/mol) |
|---|---|---|
| NC(C=O)OCCO | 9 ± 1 | 50 ± 1 |
| N=CC(O)OCCO | 9 ± 1 | 63 ± 1 |
| N=COCCOCO | 10 ± 1 | 106 ± 1 |